Loss of methane, calculated reaction energy and barrier (gas phase, no zero-point energy; products apart; closed-shell steps only; machine-learned potential)

(reaction energy, barrier; kJ/mol)
CCC(C)(O)/C(C)=N\NS>>C.CC/C(O)=C(C)\N=N\S  37 ± 3  263 ± 3
CC(/N=N/O)/C(C#N)=C(/N)O>>C.N#C/C(=C/N=N/O)C(N)=O  44 ± 3  279 ± 3
C/C=C(\SC)C(C)(C)CCN>>C.C=CC(=S)C(C)(C)CCN  70 ± 3  286 ± 3
C/C(N)=C(\O)C(C)ON>>C.CC(=N)/C(O)=C\ON  80 ± 3  318 ± 3
COCC1=N[C@@H](C)CC[C@@H]1Cl>>C.COCC1=C(Cl)CCC=N1  91 ± 3  329 ± 3
C[C@@H]([C@H](C)O)[C@H](C)CO>>C.C[C@H](CO)[C@@H](C)C=O  41 ± 2  360 ± 2
CC(=O)NCC(=O)CP(=O)(O)O>>C.O=C=NCC(=O)CP(=O)(O)O  91 ± 4  362 ± 4
CCN/C=C(\F)NC>>C.C=N/C=C(\F)NC  63 ± 2  366 ± 9
COCC(=O)CC(C)=O>>C.CC(=O)CC(=O)C=O  6 ± 2  368 ± 8
CC(=O)NCC(=O)Cc1ccc(C#N)cc1>>C.N#Cc1ccc(CC(=O)CN=C=O)cc1  73 ± 5  371 ± 5
CC(=O)NCC(=O)CCC#N>>C.N#CCCC(=O)CN=C=O  73 ± 3  371 ± 3
CC(=O)CC(F)(F)F>>C.O=C=CC(F)(F)F  113 ± 2  387 ± 2
C=CPC(C)(F)CC>>C.C=C/P=C(\F)CC  78 ± 2  398 ± 3
CC(=O)C[Si](C)(C)C>>C.C=[Si](C)CC(C)=O  225 ± 2  402 ± 2
CC(=O)CC(C)C>>C.C/C=C/C(C)=O  77 ± 1  406 ± 1